[1,5] shift of a group, calculated barrier and reaction energy (electronic energies, gas phase; closed-shell steps only; ±0.03 eV)

barrier, reaction energy in eV
- CP1C/C1=N\C(O)=S → C/P=C1/CSC(O)=N1: 0.69, -1.09
- COC/[O+]=C(\Cl)CB(O)O → C=C(Cl)OC[O+](C)B(O)O: 1.13, -0.10
- CC1C/C1=C(N)\C=C\O → C/C=C1/CC(O)C=C1N: 1.65, -1.42
- F/C=C1/N=C(Cl)SN1 → FC1N/C1=N\C(=S)Cl: 2.30, 0.98
- C=C1C=NOCC(=O)C1C → CC1C(=O)CC/C1=C\N=O: 3.10, -0.04
- C#CC(/C=C\C)=C\C(C)=O → CC=C=C(C=C=O)/C=C\C: 3.33, 0.13